Calculated relative energies of isomers, kJ/mol (electronic energies, gas phase; best shapes found; from a machine-learned potential)

isomer,energy
CC(=O)CC/C=C\N=C(F)F,0
CC(=O)C/C=C\C=N/C(F)F,18 ± 3
CC(=O)CC(F)/C=C\N=C\F,23 ± 3

isomer,energy
CO/C=C/C=N/C(C)=O,0
CO/C=C/C1N=CCO1,69 ± 3
CO/C=C/C=N/C1CO1,140 ± 3

isomer,energy
CC(=O)/C=C/C=N/OC(C)=O,0
CC(=O)O/N=C/C/C=C\C=O,45 ± 3
CC(=O)O/N=C/C=C/C1CO1,122 ± 3
CC(=O)O/N=C/C=C=CCO,130 ± 3
CC(=O)ON/C=C\C=C1\CO1,188 ± 3
CC(=O)/[N+]([O-])=C\C=C\C1CO1,197 ± 3

isomer,energy
C=C(C=O)CCCO,0
C1COC2(C1)COC2,58 ± 1
OCCCC1=COC1,125 ± 1

isomer,energy
CC(=O)C(=O)OC(C)CC=O,0
C/C=C/C(O)OC(=O)C(C)=O,23 ± 2
CC(=O)C(=O)O/C=C\C(C)O,56 ± 2
CC(=O)C(=O)O[C@@H]1C[C@@H](C)O1,57 ± 2
C=C(O)C(=O)O[C@@H]1C[C@@H](C)O1,72 ± 2

isomer,energy
CC(C)C1C=CN=CC1,0
CC(C)[C@@H]1[C@H]2CC=N[C@H]21,29 ± 3
C=C/N=C\C=C\C(C)C,71 ± 3

isomer,energy
C/C(O)=C/C(=O)OCCS,0
CC(=O)CC(=O)OCCS,14 ± 3
C/C(O)=C\C(=O)OCCS,34 ± 3
CC(=O)CC(=O)SCCO,38 ± 3
C=C(O)CC(=O)OCCS,52 ± 3
CC(=O)CC1OCCSO1,116 ± 3

isomer,energy
CC(Cl)B(N)O,0
NB(O)CCCl,9 ± 2
CC1[NH2+][B-]1(O)Cl,62 ± 2

isomer,energy
C1=CN=COCC1,0
C1=CN=CCOC1,55 ± 2
C=CC/N=C\C=O,73 ± 2
C=C/C=N\C1CO1,124 ± 2

isomer,energy
C[C@@](N)(NO)[C@]1(N)CS1,0
CC(N)(NO)C(=N)CS,14 ± 3
C[C@@]1(N)N(O)[C@]1(N)CS,69 ± 3